Easiest reactions found, calculated (gas phase, electronic energies; reactants and products apart; machine-learned potential, ±0.7 kcal/mol)

Reactant: C[C@H]1CC[C@@](O)(Cl)[C@H](C)C1
Product: C[C@H]1CCC(=O)[C@H](C)C1.Cl
Barrier: 29.8 kcal/mol
Reaction energy: 10.0 kcal/mol

Reactant: C[C@H]1CC[C@@](O)(Cl)[C@H](C)C1
Product: CC1=C(O)CCC(C)C1.Cl
Barrier: 37.6 kcal/mol
Reaction energy: 18.1 kcal/mol

Reactant: C[C@H]1CC[C@@](O)(Cl)[C@H](C)C1
Product: C[C@H]1CC=C(Cl)[C@H](C)C1.O
Barrier: 78.1 kcal/mol
Reaction energy: 16.6 kcal/mol

Reactant: C[C@H]1CC[C@@](O)(Cl)[C@H](C)C1
Product: CC[C@H](C)C[C@@H](C)C(=O)Cl
Barrier: 89.8 kcal/mol
Reaction energy: 6.9 kcal/mol

Reactant: N=NC(N)N.OC1CC1=S
Product: NC(N)N(N)SC1=CC1O
Barrier: 28.7 kcal/mol
Reaction energy: -3.8 kcal/mol